Loss of hydrogen, calculated (gas phase, no zero-point energy; closed-shell steps only; ±0.5 kcal/mol)

(barrier; kcal/mol)
C=CC(O)(CC)CS[SiH2]C → C=C[C@]1(CC)CS[Si@@H](C)O1.[H][H]: 41.1
C=C(C)[SiH2]O → CC1=C[SiH]1O.[H][H]: 87.3
C[C@H](O)[C@H](N)C#CO → CC(O)C(N)=C=C=O.[H][H]: 73.8
[BH3-]OC(=[OH+])CCOC → BOC1(O)CCOC1.[H][H]: 62.1
CC1=C(S)N=NC1 → C=C1CN=NC1=S.[H][H]: 59.0
C=CC(O)SP → C=CC(=O)SP.[H][H]: 86.6
C#CC(CC=O)C(C)C → CC(C)C1=C=COC=C1.[H][H]: 113.8
C=C(NC(C)S)[SiH2]C → C=C1N[C@H](C)S[Si@@H]1C.[H][H]: 50.1
CC(CBr)C[SiH2]F → F[Si@@H]1C[C@@H](CBr)C1.[H][H]: 86.4
CC(C)/C(F)=C(\O)Cl → CC(C)=C(F)C(=O)Cl.[H][H]: 58.0
C[Si@H]1CN[C@H](N)CN1 → C[Si@@]12CN[C@@H](CN1)N2.[H][H]: 57.4
C[C@H]1N[SiH2][C@@H]1O → CC(C=O)[NH+]=[SiH-].[H][H]: 57.1